Calculated relative energies of isomers, kcal/mol (gas phase, electronic energies; best shapes found; from a machine-learned potential, ±0.7 kcal/mol)

isomer,energy
C=C1CC(C)C2(CCC2)C1,0.0
C=C1C[C@]2(C(C)C)CC[C@H]12,20.5
C#CCC1(C(C)C)CCC1,29.1

isomer,energy
COC=C=Cc1ccncc1,0.0
CO/C=C1/C=C2C=CN=CC21,32.3
CO[C]/C=C\c1ccncc1,34.4

isomer,energy
C=C1CCCC(C)C1=N,0.0
C=C(C)C1=NCCC1C,2.1
C=CC(C)C(=N)C(=C)C,20.0

isomer,energy
CC(=O)SC(Br)OC(=O)F,0.0
C[C@@]1(F)OC(=O)O[C@H](Br)S1,7.8
C[C@]1(F)OS[C@@H](Br)OC1=O,24.1
C[C@]1(OF)S[C@@H](Br)OC1=O,85.0